Computed reactions, easiest found (gas phase, electronic energies; reactants and products apart)

reaction, barrier, reaction energy (eV)
CN.N#Cc1ccc(/C=C\C=O)cc1>>CNC(/C=C\O)c1ccc(C#N)cc1  0.61 ± 0.04  -0.63 ± 0.04
CN.N#Cc1ccc(/C=C\C=O)cc1>>CNC1C=C(C#N)C=C/C1=C\CC=O  3.21 ± 0.05  +0.59 ± 0.04
CCO.O=C/C=C/S>>CCOC(O)/C=C/S  1.52 ± 0.02  -0.28 ± 0.02
CCO.O=C/C=C/S>>CCOC(S)CC=O  2.08 ± 0.02  -0.57 ± 0.02
CCO.O=C/C=C/S>>O/C=C\C(S)CCO  2.19 ± 0.02  -0.47 ± 0.02
C=P.O=C/C=C/c1ccncc1>>O=C/C=C/C1=C[C@@H]2CP[C@H]1C=N2  0.61 ± 0.04  -0.74 ± 0.04
C=P.O=C/C=C/c1ccncc1>>C=PC(C=O)Cc1ccncc1  1.22 ± 0.04  -1.03 ± 0.04
C=P.O=C/C=C/c1ccncc1>>O=C/C=C/C12C=CN(C=C1)PC2  1.28 ± 0.04  +0.20 ± 0.04
C=P.O=C/C=C/c1ccncc1>>CPC1C=NC=CC1=C=CC=O  1.70 ± 0.04  +0.54 ± 0.04
C=P.O=C/C=C/c1ccncc1>>C=POC/C=C/c1ccncc1  1.71 ± 0.04  -1.09 ± 0.04
C[Si](C)(C)CN.[SiH4]>>C[Si](C)(C)CN[SiH3].[H][H]  1.71 ± 0.02  -0.29 ± 0.02
C[Si](C)(C)CN.[SiH4]>>C[Si](C)(C)C.N[SiH3]  3.24 ± 0.02  -1.44 ± 0.02
C[Si](C)(C)CN.[SiH4]>>C[Si](C)(CN)C[SiH3].[H][H]  3.26 ± 0.02  +0.12 ± 0.02
C[Si](C)(C)CN.[SiH4]>>C.C[Si](C)([SiH3])CN  3.47 ± 0.03  -0.03 ± 0.02